Easiest reactions found, calculated (electronic energies, gas phase; products apart; closed-shell steps only)

{"reactant": "CNCC1CN=CC(=S)O1", "reactions_kcal_mol": [{"product": "C[NH+]1CC2CN=CC1([S-])O2", "barrier": 13.4, "reaction_energy": 12.9, "error": 0.7, "type": "ring closure (ring of 5)"}, {"product": "CN/C=C/C/N=C\\C(=O)S", "barrier": 53.3, "reaction_energy": 8.0, "error": 0.7}, {"product": "CNC/C=C/N=C\\C(=O)S", "barrier": 63.6, "reaction_energy": 9.7, "error": 0.7}, {"product": "CN/C=C/C/N=C\\C(O)=S", "barrier": 66.7, "reaction_energy": 11.2, "error": 0.7}, {"product": "C=NC=C=S.CNCC=O", "barrier": 69.2, "reaction_energy": 46.2, "error": 0.7, "type": "retro-[4+2] cycloaddition"}, {"product": "CNCC1CN=C=C(S)O1", "barrier": 71.0, "reaction_energy": 53.7, "error": 0.7, "type": "[1,3] hydrogen shift"}, {"product": "CNCC1=[O+]C([S-])=CNC1", "barrier": 74.0, "reaction_energy": 43.8, "error": 2.1, "type": "hydrogen shift"}]}

{"reactant": "C[C@H]1CCN(C)S[C@@H]1O", "reactions_kcal_mol": [{"product": "CC(C=O)CCN(C)S", "barrier": 50.8, "reaction_energy": 10.9, "error": 0.6}, {"product": "C/C(=C\\O)CCN(C)S", "barrier": 67.1, "reaction_energy": 18.7, "error": 0.6}, {"product": "C/N=C\\C[C@H](C)[C@@H](O)S", "barrier": 69.5, "reaction_energy": 6.0, "error": 2.1}, {"product": "CC1=CSN(C)CC1.O", "barrier": 77.7, "reaction_energy": 8.8, "error": 0.7, "type": "loss of water"}, {"product": "CCCCN(C)SC=O", "barrier": 88.4, "reaction_energy": 4.6, "error": 0.6}]}

{"reactant": "CC[C@H]1C=CC[C@@H]1O", "reactions_kcal_mol": [{"product": "C=C.OC1C=CCC1", "barrier": 61.1, "reaction_energy": 26.9, "error": 0.3, "type": "loss of ethylene"}, {"product": "CCC1=CCC=C1.O", "barrier": 68.5, "reaction_energy": 6.7, "error": 0.3, "type": "loss of water"}, {"product": "C=CCC(C=O)CC", "barrier": 72.7, "reaction_energy": 8.8, "error": 0.3}, {"product": "CC/C=C\\CCC=O", "barrier": 75.4, "reaction_energy": 8.2, "error": 0.4}, {"product": "CC.OC1C=CC=C1", "barrier": 80.8, "reaction_energy": 23.5, "error": 2.0, "type": "loss of ethane"}, {"product": "CCC/C=C\\CC=O", "barrier": 84.6, "reaction_energy": 8.5, "error": 0.3}]}

{"reactant": "C/C=C1\\OC(=O)CC1C", "reactions_kcal_mol": [{"product": "C=C[C@]12O[C@@]1(O)C[C@@H]2C", "barrier": 75.9, "reaction_energy": 54.1, "error": 0.4}, {"product": "C/C=C1\\OC(O)=CC1C", "barrier": 80.9, "reaction_energy": 24.2, "error": 0.4, "type": "[1,3] hydrogen shift"}, {"product": "CCC(=O)C(C)C=C=O", "barrier": 83.9, "reaction_energy": 20.7, "error": 0.4}, {"product": "C=CC(=O)C(C)CC=O", "barrier": 86.8, "reaction_energy": 21.4, "error": 0.4}, {"product": "CC=C=C(C)CC(=O)O", "barrier": 88.5, "reaction_energy": 21.5, "error": 0.4}]}